Calculated start, saddle point and product (gas phase, no zero-point energy; ±0.5 kcal/mol)

C=C/C=C/CC#N → N#CCC1C=CC1 (ring closure (ring of 4))

Start (Å)
C -1.2 -2.2 0.6
C -0.0 -1.7 0.9
C 0.6 -0.6 0.2
C -0.1 0.5 -0.3
C 0.6 1.6 -1.0
C 0.3 2.9 -0.3
N 0.1 3.9 0.2
H -1.8 -1.8 -0.2
H -1.6 -3.1 1.1
H 0.6 -2.2 1.6
H 1.7 -0.6 0.1
H -1.1 0.5 -0.1
H 0.3 1.7 -2.0
H 1.7 1.5 -1.0

Saddle point (Å), 42.6 kcal/mol above the start
C -0.9 -1.6 0.2
C 0.4 -1.8 0.8
C 1.1 -0.7 0.5
C 0.0 0.3 0.2
C 0.2 1.3 -0.9
C -0.3 2.6 -0.5
N -0.7 3.7 -0.2
H -1.0 -1.5 -0.9
H -1.8 -2.0 0.7
H 0.7 -2.6 1.4
H 2.1 -0.5 0.4
H -0.7 0.5 1.0
H -0.3 1.0 -1.8
H 1.3 1.4 -1.2

Product (Å), 7.2 kcal/mol from the start
C -0.9 -0.9 0.3
C 0.3 -1.8 0.5
C 1.2 -0.8 0.6
C 0.2 0.3 0.4
C 0.4 1.1 -0.8
C -0.8 2.0 -1.0
N -1.8 2.7 -1.1
H -1.4 -0.9 -0.6
H -1.6 -0.9 1.1
H 0.4 -2.9 0.6
H 2.3 -0.8 0.8
H 0.1 0.9 1.3
H 0.5 0.5 -1.7
H 1.2 1.8 -0.7

Changing bonds at start, saddle and product (Å; atoms numbered as listed): C1–C4 3.05, 2.13, 1.56